Calculated reactions, lowest barriers found (gas phase, no zero-point energy; products apart; ±0.5 kcal/mol)

From CSC(=O)C(C)O

| product | reaction energy (kcal/mol) | barrier (kcal/mol) |
|---|---|---|
| CS[C@@]1(O)O[C@H]1C | 29.5 | 54.3 |
| COC(=S)C(C)O | 12.9 | 64.9 |
| C=CC(=O)SC.O | 14.7 | 74.5 |
| CS/C(O)=C(/C)O | 15.5 | 74.8 |
| CSC(C)C(=O)O | -9.9 | 89.2 |
| CSC(=O)C(C)=O.[H][H] | 25.3 | 93.4 |
| C.CSC(=O)C=O | 17.9 | 93.8 |
| C=S.CC(O)C=O | 39.4 | 120.7 |